Easiest reactions found, calculated (gas phase, no zero-point energy; reactants and products apart; machine-learned potential)

reactant: C=C(N)C(=S)C(C)(O)O
product: C/C(O)=C(/[S-])C(=[NH2+])CO
barrier: 39.6 ± 0.7 kcal/mol
reaction energy: 0.5 ± 0.6 kcal/mol

reactant: C=C(N)C(=S)C(C)(O)O
product: CC(=[NH2+])[C@@]1([S-])O[C@]1(C)O
barrier: 41.7 ± 0.6 kcal/mol
reaction energy: 20.1 ± 0.6 kcal/mol

reactant: C=C(N)C(=S)C(C)(O)O
product: C=C(N)C(=S)C(C)=O.O
barrier: 42.5 ± 0.6 kcal/mol
reaction energy: 6.8 ± 0.6 kcal/mol

reactant: C=C(N)C(=S)C(C)(O)O
product: CC(=N)C(=S)C(C)(O)O
barrier: 65.8 ± 0.6 kcal/mol
reaction energy: -3.0 ± 0.6 kcal/mol

reactant: C=C(N)C(=S)C(C)(O)O
product: C=C(N)C(=S)C(=C)O.O
barrier: 77.6 ± 0.6 kcal/mol
reaction energy: 13.0 ± 0.6 kcal/mol

reactant: BC.N#CCC1CCC1
product: CB[C@@H]1CC[C@@H]1CC#N.[H][H]
barrier: 23.3 ± 0.6 kcal/mol
reaction energy: 2.1 ± 0.6 kcal/mol

reactant: BC.N#CCC1CCC1
product: CBN=C=CC1CCC1.[H][H]
barrier: 32.0 ± 0.6 kcal/mol
reaction energy: 1.4 ± 0.6 kcal/mol

reactant: BC.N#CCC1CCC1
product: CBCC(CC)CC#N
barrier: 43.6 ± 0.6 kcal/mol
reaction energy: -38.7 ± 0.6 kcal/mol

reactant: C=C(c1ccc(OC)cc1)C1CO1
product: C=C(CC=O)c1ccc(OC)cc1
barrier: 52.6 ± 2.1 kcal/mol
reaction energy: -22.5 ± 0.5 kcal/mol

reactant: C=C(c1ccc(OC)cc1)C1CO1
product: C=C(C(C)=O)c1ccc(OC)cc1
barrier: 62.6 ± 2.1 kcal/mol
reaction energy: -28.8 ± 0.5 kcal/mol

reactant: C=C(c1ccc(OC)cc1)C1CO1
product: COc1ccc(/C(C)=C/C=O)cc1
barrier: 63.4 ± 2.1 kcal/mol
reaction energy: -26.7 ± 0.5 kcal/mol

reactant: C=[N+](C)[O-].CC(=O)CC#N
product: CC(=O)CC1=NCN(C)O1
barrier: 13.4 ± 0.7 kcal/mol
reaction energy: -24.3 ± 0.7 kcal/mol

reactant: C=[N+](C)[O-].CC(=O)CC#N
product: CC(=O)ON(C)CCC#N
barrier: 43.4 ± 0.7 kcal/mol
reaction energy: -30.7 ± 0.7 kcal/mol